Easiest reactions found, calculated (electronic energies, gas phase; relative to separate molecules; ±3 kJ/mol)

O=C(O)c1ccccc1.c1cc[nH]c1

| product | barrier (kJ/mol) | reaction energy (kJ/mol) |
|---|---|---|
| O=C(O)[C@@]12C=C[C@@H](C=C1)[C@H]1NC=C[C@H]12 | 183 | 110 |
| O=C(O)[C@@]12C=C[C@@H](C=C1)[C@H]1C=CN[C@H]12 | 185 | 107 |
| O=C(O)C1=C[C@H]2C=C[C@@H]1[C@@H]1C=CN[C@H]21 | 191 | 95 |
| O=C(O)C1=C[C@H]([C@H]2C=CN=C2)CC=C1 | 267 | 116 |
| O=C(O)C1=CC=CC(n2cccc2)C1 | 342 | 57 |


OCc1ccccc1.c1ccoc1

| product | barrier (kJ/mol) | reaction energy (kJ/mol) |
|---|---|---|
| OCC1=C[C@H]2C=C[C@@H]1[C@H]1OC=C[C@@H]21 | 170 | 49 |
| OCC1=C[C@H]2[C@@H](C=C1)[C@H]1C=C[C@@H]2O1 | 172 | 82 |
| OC[C@@]12C=C[C@@H](C=C1)[C@H]1OC=C[C@H]12 | 174 | 62 |
| OC[C@@]12C=C[C@@H](C=C1)[C@H]1C=CO[C@H]12 | 176 | 54 |
| C1=COC(OCc2ccccc2)C1 | 236 | -26 |